Loss of hydrogen chloride: 12 computed examples (gas phase, no zero-point energy; products apart; closed-shell steps only; ±0.02 eV)

barrier, reaction energy in eV
- N#C[C@@H](N)CN(CBr)[C@H](O)Cl → Cl.N#CC(N)CN(C=O)CBr: 0.62, -0.22
- N/C=C(/N)CCl → C=C(N)C=N.Cl: 0.70, 0.45
- O=C(Cl)C(CO)OC[SiH3] → Cl.O=C1OCC1OC[SiH3]: 1.54, 0.62
- C[C@@H](Cl)[C@@]1(Cl)CC[C@@H]2C[C@@H]21 → C[C@@H](Cl)C1=CC[C@@H]2C[C@H]12.Cl: 1.92, 0.77
- O[C@@H]1C[C@@](Cl)(Br)O1 → Cl.OC1C=C(Br)O1: 2.10, 1.11
- C=C(CCC)C(C)Cl → C=CC(=C)CCC.Cl: 2.25, 0.75
- ON/C(S)=C(/O)Cl → Cl.O=C=C(S)NO: 2.29, 0.66
- COC1=NCCCC1(Cl)C=O → COC1=C(C=O)CCC=N1.Cl: 2.39, 0.72
- N#CC1(Cl)CCCC1 → Cl.N#CC1=CCCC1: 2.59, 0.51
- CC1=CCOC1CCl → C=C1OCC=C1C.Cl: 2.66, 0.40
- CO[C@@](CO)(CS)[C@H](C)Cl → C=CC(CO)(CS)OC.Cl: 2.76, 0.95
- CP(CP)CCl → CP1CC1P.Cl: 3.19, 0.82